Isomers by computed energy, kcal/mol (electronic energies, gas phase; best shapes found; from a machine-learned potential, ±0.6 kcal/mol)

| isomer | energy |
|---|---|
| C=C[C@@]1(N)[C@@H](C)OCC1(C)C | 0.0 |
| C[C@H]1N[C@@]12[C@@H](C)OCC2(C)C | 8.0 |
| C=CC(=N)C(C)OCC(C)C | 9.1 |
| C=COCC(C)(C)/C(N)=C/C | 10.6 |

| isomer | energy |
|---|---|
| NC1(F)CC[SiH2]C1=O | 0.0 |
| N=C(F)CC[SiH2]C=O | 11.9 |
| CC[SiH2]C(=O)C(=N)F | 12.3 |
| N/C(F)=C/C[SiH2]C=O | 22.8 |
| NC1(F)CC[SiH]=C1O | 26.9 |

| isomer | energy |
|---|---|
| CC(N)C#CSN | 0.0 |
| CC(N)/C=[C-]/[S+]=N | 21.0 |
| CC1[C-]=C(SN)[NH2+]1 | 52.5 |

| isomer | energy |
|---|---|
| N=C1CN(Cl)C(=O)O1 | 0.0 |
| N#CCN(Cl)C(=O)O | 0.9 |
| N#CCO/C(O)=N/Cl | 16.9 |